[1,3] hydrogen shift, calculated barrier and reaction energy (gas phase, electronic energies; closed-shell steps only; from a machine-learned potential, ±0.03 eV)

barrier, reaction energy in eV
BC(C)(C)C(O)CF → [BH3-]C(C)(C)C(=[OH+])CF: 0.94, 0.63
CC(C)=C(C)N(N)S → CC(C)=C(C)N([NH3+])[S-]: 1.59, 1.09
COCC/C(CN)=C(\C)O → COCCC(CN)C(C)=O: 2.85, -0.17
O=C(O)[C@@H]1C=CCC[C@H]1Br → OC(O)=C1C=CCCC1Br: 3.11, 0.80
CS(=O)(=O)[C@@H]1C=CCC[C@H]1Cl → C=S(=O)(O)C1C=CCCC1Cl: 2.71, 1.98
CC(N)(N)NN → CC(N)([NH3+])[N-]N: 2.36, 2.22